Computed reactions and their energies (gas phase, electronic energies; reactants and products apart; from a machine-learned potential, ±3 kJ/mol)

N#CC1(F)CN1.O=CCOCl
1. N=C(O/C=C\OCl)C1(F)CN1; ΔE = -38 kJ/mol  (addition)
2. N=C(O/C=C/OCl)C1(F)CN1; ΔE = -21 kJ/mol  (addition)


C=C(O)CC1=C(N=O)C1
1. C=C(O)CC(=C)C#[N+][O-]; ΔE = -181 kJ/mol  (ring opening)
2. O[C@@]12CON=C3C[C@]31C2; ΔE = -19 kJ/mol
3. C=C(O)/C=C1\C\C1=N\O; ΔE = -97 kJ/mol  ([1,5] hydrogen shift)
4. C=C1CC1N=O.C=C=O; ΔE = 3 kJ/mol  (loss of ketene)
5. C=C(O)O/N=C1/CC1=C; ΔE = -57 kJ/mol  ([1,5] shift of a group)
6. CC(=O)CC1=CC/1=N/O; ΔE = -112 kJ/mol
7. CC(=O)CC1=C(N=O)C1; ΔE = -36 kJ/mol  ([1,3] hydrogen shift)
8. C=C1C[C@@]2(C[C@@H]2N=O)O1; ΔE = -67 kJ/mol


CSC(=O)CCCO
1. CSC1(O)CCCO1; ΔE = 21 kJ/mol
2. CS.O=C=CCCO; ΔE = 153 kJ/mol  (loss of methanethiol)
3. C=CCC(=O)SC.O; ΔE = 56 kJ/mol  (loss of water)
4. CS/C(O)=C/CCO; ΔE = 83 kJ/mol  ([1,3] hydrogen shift)
5. C=O.CCC(=O)SC; ΔE = 81 kJ/mol  (loss of formaldehyde)


C#CC=C=CONCN
1. C#C/C=C/C=O.N=CN; ΔE = -243 kJ/mol
2. C#C/C=C\C=O.N=CN; ΔE = -240 kJ/mol
3. C#CCC#C.NCN=O; ΔE = 92 kJ/mol


C#COPCF.CC1=C(C)ON1
1. C=C1NOC1(C)C(=C)OPCF; ΔE = -202 kJ/mol  (addition)


C#CC(O)(F)SC(=C)C
1. CC(=S)CC=C=C(O)F; ΔE = -19 kJ/mol  ([3,3] sigmatropic shift)
2. C#CC(=O)F.CC(C)=S; ΔE = -12 kJ/mol
3. C#CC(=O)SC(=C)C.F; ΔE = -12 kJ/mol  (loss of hydrogen fluoride)
4. C#CC(=O)F.C=C(C)S; ΔE = 7 kJ/mol


C/C=C(\C=N)C=O
1. C=C/C(C=O)=C\N; ΔE = -18 kJ/mol  ([1,5] hydrogen shift)
2. CC1OC=C1C=N; ΔE = 88 kJ/mol  (ring closure (ring of 4))
3. CC1NC=C1C=O; ΔE = 64 kJ/mol  (ring closure (ring of 4))


Cl.OCCc1ccc[nH]1
1. OCCC1=CCC(Cl)N1; ΔE = 4 kJ/mol  (addition)
2. OCCC1(Cl)CC=CN1; ΔE = 16 kJ/mol  (addition)
3. OCC[C@@H]1NC=C[C@H]1Cl; ΔE = 32 kJ/mol  (addition)